Lowest calculated barriers found (electronic energies, gas phase; reactants and products apart; closed-shell steps only; machine-learned potential)

Reactant: N/C(=C\F)C1=NCCO1
Product: C/C=N\C(=O)/C(N)=C/F
Barrier: 2.96 ± 0.03 eV
Reaction energy: 0.01 ± 0.03 eV

Reactant: C#CC1=CON1.CN1CC(=O)O1
Product: C#CC1=CON1C(=O)CN(C)O
Barrier: 1.75 ± 0.04 eV
Reaction energy: -0.73 ± 0.04 eV

Reactant: C=C1CC=C1C(C)=O
Product: C=C=C(C=C)C(C)=O
Barrier: 1.76 ± 0.01 eV
Reaction energy: 0.14 ± 0.01 eV

Reactant: C=C1CC=C1C(C)=O
Product: CC(=O)C1=CC=C1C
Barrier: 3.58 ± 0.01 eV
Reaction energy: 1.25 ± 0.01 eV

Reactant: [c-]1cccc[nH+]1
Product: c1ccncc1
Barrier: 1.95 ± 0.02 eV
Reaction energy: -1.89 ± 0.02 eV

Reactant: [c-]1cccc[nH+]1
Product: C1=CC2C=C2N1
Barrier: 2.39 ± 0.02 eV
Reaction energy: 2.19 ± 0.02 eV

Reactant: [c-]1cccc[nH+]1
Product: C1=CC=CNC=1
Barrier: 3.39 ± 0.02 eV
Reaction energy: 0.67 ± 0.02 eV

Reactant: [c-]1cccc[nH+]1
Product: C1=CC=CCN=1
Barrier: 3.40 ± 0.02 eV
Reaction energy: 1.31 ± 0.02 eV

Reactant: COC1=C(C)[C@H](C)[C@H](C)C1
Product: C.COC1=CC(C)C=C1C
Barrier: 3.28 ± 0.02 eV
Reaction energy: 0.56 ± 0.02 eV

Reactant: COC1=C(C)[C@H](C)[C@H](C)C1
Product: C=O.CC1=CC[C@@H](C)[C@H]1C
Barrier: 4.53 ± 0.02 eV
Reaction energy: 0.53 ± 0.02 eV

Reactant: CC1(CO)NOCO1
Product: C=O.CC(=N)OCO
Barrier: 2.57 ± 0.02 eV
Reaction energy: -0.95 ± 0.03 eV

Reactant: CC1(CO)NOCO1
Product: C/C(=C\O)OCON
Barrier: 3.47 ± 0.02 eV
Reaction energy: 0.78 ± 0.02 eV

Reactant: CCC1(O)[C@H](C)C[C@H]1C
Product: C/C=C(/O)CC.C=CC
Barrier: 3.12 ± 0.09 eV
Reaction energy: 0.90 ± 0.02 eV

Reactant: CC[C@H](S)[C@@](N)(O)C(C)C
Product: CCC(S)C(=O)C(C)C.N
Barrier: 1.75 ± 0.03 eV
Reaction energy: 0.07 ± 0.03 eV

Reactant: CC[C@H](S)[C@@](N)(O)C(C)C
Product: CCC(S)C(=N)C(C)C.O
Barrier: 2.32 ± 0.03 eV
Reaction energy: 0.35 ± 0.03 eV

Reactant: CC[C@H](S)[C@@](N)(O)C(C)C
Product: CC(C)C(N)=O.CCCS
Barrier: 3.20 ± 0.03 eV
Reaction energy: -0.25 ± 0.03 eV

Reactant: CC[C@H](S)[C@@](N)(O)C(C)C
Product: CC/C(S)=C(\N)O.CCC
Barrier: 4.17 ± 0.03 eV
Reaction energy: 0.53 ± 0.03 eV